Loss of methanethiol: 8 computed examples (gas phase, electronic energies; products apart; closed-shell steps only; machine-learned potential)

barrier, reaction energy in kJ/mol
CS[C@]1(S)C[C@H]2O[C@H]21>>CS.S=C1C[C@H]2O[C@@H]12  187 ± 2  96 ± 2
CSC(C)(C(C)C)N(C)C>>CS.[CH2-]/[N+](C)=C(\C)C(C)C  198 ± 3  188 ± 3
CSC1(F)CCN1>>CS.FC1=NCC1  240 ± 2  82 ± 2
CS[C@H](C)[C@H](C)[SiH3]>>C=CC(C)[SiH3].CS  279 ± 2  96 ± 2
CCC(C)(F)SC>>C=C(F)CC.CS  295 ± 2  103 ± 2
CN1C=CN(S)C1>>C1=NCN=C1.CS  296 ± 9  -46 ± 2
NNC(O)(CS)CCl>>CS.NNC(=O)CCl  316 ± 3  -1 ± 2
CS[C@]1(C)O[C@H]1Cl>>C=C1OC1Cl.CS  334 ± 2  149 ± 2